Computed reactions, easiest found (gas phase, electronic energies; relative to separate molecules; products apart, ions in contact; closed-shell steps only; machine-learned potential, ±0.7 kcal/mol)

# C=CCS(=O)(=O)Cl.P
1. CC(P)CS(=O)(=O)Cl; barrier 44.9 kcal/mol   ΔE = -25.6 kcal/mol  (addition)
2. O=S(=O)(Cl)CCCP; barrier 49.8 kcal/mol   ΔE = -25.6 kcal/mol  (addition)
3. C=CCS(=O)(O)=[PH2]Cl; barrier 69.3 kcal/mol   ΔE = +22.6 kcal/mol
4. C=CC[SH](=O)(Cl)OP; barrier 73.0 kcal/mol   ΔE = +39.9 kcal/mol  (addition)

---

# O=S(=O)(Cl)CCCl.c1cc[nH]c1
1. O=S(O)(Cl)(CCCl)n1cccc1; barrier 56.0 kcal/mol   ΔE = +41.4 kcal/mol  (addition)

---

# CS(=O)(=O)CS(=O)(=O)Cl.c1ccncc1
1. CS(=O)([O-])=CS(=O)(=O)Cl.c1cc[nH+]cc1; barrier 5.1 kcal/mol   ΔE = +4.0 kcal/mol  (hydrogen transfer between molecules)
2. CS(=O)(=CS(=O)(=O)Cl)OC1CC=CC=N1; barrier 65.2 kcal/mol   ΔE = +43.7 kcal/mol  (addition)
3. CS(=O)(=O)C=S(=O)(Cl)OC1C=CC=NC1; barrier 70.5 kcal/mol   ΔE = +54.9 kcal/mol  (addition)
4. CS(=O)(=O)C=S(=O)(Cl)OC1C=NC=CC1; barrier 75.5 kcal/mol   ΔE = +54.9 kcal/mol  (addition)

---

# CN(C)C(=O)CC(F)(F)F
1. CN(C)/C(O)=C/C(F)(F)F; barrier 57.3 kcal/mol   ΔE = +18.8 kcal/mol  ([1,3] hydrogen shift)
2. C[NH+](C)/C([O-])=C/C(F)(F)F; barrier 67.0 kcal/mol   ΔE = +33.9 kcal/mol  ([1,3] hydrogen shift)
3. C/N=C(\CC(F)(F)F)OC; barrier 71.8 kcal/mol   ΔE = +16.3 kcal/mol  ([1,3] shift of a group)
4. CN(C)C(=O)C=C(F)F.F; barrier 71.9 kcal/mol   ΔE = +30.1 kcal/mol  (loss of hydrogen fluoride)
5. C=C(F)F.CN(C)C(=O)F; barrier 79.8 kcal/mol   ΔE = +28.1 kcal/mol
6. CN1CC(F)(F)CC1=O.F; barrier 102.9 kcal/mol   ΔE = -0.7 kcal/mol  (loss of hydrogen fluoride)
7. C=NC.O[C]CC(F)(F)F; barrier 104.2 kcal/mol   ΔE = +92.6 kcal/mol
8. CN(C)C(=O)C(F)C(F)F; barrier 107.5 kcal/mol   ΔE = +17.3 kcal/mol